Computed reactions and their energies (gas phase, electronic energies; reactants and products apart; ±0.6 kcal/mol)

reaction, reaction energy (kcal/mol)
C=C(C#N)NCC(C)S >> C/C(C#N)=N/CC(C)S  -3
C=C(C#N)NCC(C)S >> C[C@@]1(C#N)C[C@H](S)CN1  -11
C=C(C#N)NCC(C)S >> C[C@@H]1CN[C@H](C#N)CS1  -14
C=C(C#N)NCC(C)S >> C=CCNC(=C)C#N.S  24
C=C(C#N)NCC(C)S >> C=C(C)S.C=C(N)C#N  19
C=C(C#N)NCC(C)S >> C=C(C#N)NC.CC=S  26
C=C(C#N)NCC(C)S >> C=C(C#[NH+])[N-]CC(C)S  65
C=C1[SiH2]C1C.CC=C=C(F)S >> C/C=C(\C(F)=S)[C@@]1(C)[SiH2][C@@H]1C  -57
C=C1[SiH2]C1C.CC=C=C(F)S >> C/C=C\C(F)(S)CC1=C(C)[SiH2]1  -50